Computed reactions and barriers (electronic energies, gas phase; reactants and products apart; from a machine-learned potential)

CC[SiH2:1]CCl.Oc1cs[nH:2][c:3]1=S>>CC[SiH:1](CCl)[NH+:2]1SC=C(O)[CH:3]1[S-]
broken Si1–H4; formed Si1–N2, H4–C3
activation energy 184 ± 4 kJ/mol; ΔE = 10 ± 4 kJ/mol

CC[SiH2:1]CCl.Oc1c(=[S:3])[nH]s[cH:2]1>>CC[SiH:1](CCl)[S:3]C1=C(O)[CH2:2]SN1
broken Si1–H4; formed Si1–S3, H4–C2
activation energy 232 ± 4 kJ/mol; ΔE = -78 ± 4 kJ/mol

CC[SiH2:1]CCl.S=c1[nH]sc[c:3]1[OH:2]>>CC[SiH:1](CCl)[OH:2].S=c1[nH]sc[cH:3]1
broken Si1–H4, O2–C3; formed Si1–O2, H4–C3
activation energy 250 ± 4 kJ/mol; ΔE = -149 ± 4 kJ/mol

CC[SiH2:1]CCl.Oc1c(=[S:3])[nH]s[cH:2]1>>CC[Si@H:1](CCl)[C@H:2]1SNC([SH:3])=C1O
broken Si1–H4; formed Si1–C2, H4–S3
activation energy 255 ± 4 kJ/mol; ΔE = -10 ± 4 kJ/mol

C[CH2:1][SiH2]CCl.Oc1c(=[S:3])[nH]s[cH:2]1>>C[C@@H:1]([SiH2]CCl)[C@H:2]1SNC([SH:3])=C1O
broken C1–H4; formed C1–C2, H4–S3
activation energy 310 ± 9 kJ/mol; ΔE = 36 ± 4 kJ/mol

ClC[SiH2]C[CH3:1].O[c:2]1c(=S)[nH]s[cH:3]1>>O[C:2]1([CH2:1]C[SiH2]CCl)C(=S)NS[CH2:3]1
broken C1–H4; formed C1–C2, H4–C3
activation energy 412 ± 4 kJ/mol; ΔE = -39 ± 4 kJ/mol